Computed reactions, easiest found (electronic energies, gas phase; from a machine-learned potential, ±0.6 kcal/mol)

reaction, barrier, reaction energy (kcal/mol)
C/N=C(\N)C(C)=C(N)N >> CN/C(N)=C(/C)C(=N)N  7.6  1.5